Calculated reaction path (electronic energies, gas phase; from a machine-learned potential, ±3 kJ/mol)

C=CCC(C)C(=S)OC → C=CC.C=CC(=S)OC (loss of propene)

21
reactant, positions in Å
C -1.6 1.8 2.0
C -1.1 0.7 1.3
C -1.2 0.6 -0.2
C 0.2 0.5 -0.8
C 1.1 1.7 -0.5
C 0.8 -0.8 -0.4
S 2.0 -1.0 0.7
O 0.2 -1.8 -1.1
C 0.6 -3.1 -0.8
H -1.6 1.8 3.1
H -2.0 2.6 1.5
H -0.7 -0.1 1.9
H -1.6 1.5 -0.6
H -1.8 -0.2 -0.5
H 0.1 0.4 -1.9
H 0.6 2.6 -0.8
H 2.1 1.6 -1.0
H 1.3 1.8 0.6
H 0.0 -3.8 -1.5
H 0.4 -3.4 0.2
H 1.7 -3.3 -1.0

21
transition state, 224 kJ/mol above the reactant
C -0.8 2.0 1.8
C -1.1 0.6 1.7
C -1.6 0.2 0.5
C 0.2 0.6 -0.8
C 0.9 1.7 -0.2
C 0.8 -0.8 -0.6
S 1.8 -1.2 0.6
O 0.3 -1.6 -1.5
C 0.7 -3.0 -1.5
H -0.4 2.3 2.7
H -1.4 2.7 1.3
H -0.7 -0.1 2.3
H -2.2 0.8 -0.2
H -1.8 -0.9 0.3
H -0.4 0.7 -1.7
H 0.8 2.6 -0.8
H 1.9 1.5 0.2
H 0.2 2.0 0.9
H 0.2 -3.4 -2.4
H 0.4 -3.5 -0.6
H 1.8 -3.0 -1.6

21
product, 82 kJ/mol relative to the reactant
C -0.9 1.2 1.9
C -1.2 -0.2 1.6
C -2.1 -0.5 0.6
C 0.9 1.1 -1.4
C 1.5 2.3 -0.9
C 1.2 -0.2 -0.9
S 2.2 -0.6 0.3
O 0.5 -1.1 -1.6
C 0.6 -2.5 -1.2
H -1.1 1.4 3.0
H -1.4 1.9 1.3
H -0.7 -1.0 2.1
H -2.6 0.2 0.0
H -2.3 -1.6 0.4
H 0.1 1.2 -2.2
H 1.2 3.2 -1.3
H 2.2 2.2 -0.2
H 0.2 1.4 1.8
H -0.1 -3.0 -1.8
H 0.3 -2.6 -0.1
H 1.6 -2.8 -1.3

Bond lengths, start to saddle to product (Å; atoms in order): C3–C4 1.55, 2.27, 3.98; C5–H18 1.09, 1.34, 3.12; C1–H18 3.23, 1.38, 1.09